Isomers, calculated energies in kcal/mol (electronic energies, gas phase; best shapes found; ±0.6 kcal/mol)

B[C@H](C#N)[C@@H](C)N < B[C@H](C#N)[C@H](C)N < C=CC([BH2-][NH3+])=C=N < BC(=C=N)C(C)N
0, 1, 3, 12

CS/C(N)=C(/C=N)CO < CSC(=N)C1(CO)CN1 < CS[C@]1(N)OC[C@@]12CN2
0, 15, 31

CC(OCC(=S)Br)O/N=C/N < CC1OC=C(Br)SN(CN)O1 < C=CO/C=C(/Br)SN(O)CN
0, 13, 31

O=C1CCCCCS1 < C=CC(=O)SCCC < C=C=C(O)SCCC
0, 14, 49